Calculated reaction energies (gas phase, no zero-point energy; reactants and products apart; closed-shell steps only; ±3 kJ/mol)

reaction, reaction energy (kJ/mol)
O/N=C/C=C(/O)COCF>>ON/C=C\C(O)=C\OCF,+52
O/N=C/C=C(/O)COCF>>N#C/C=C(/O)COCF.O,-135
O/N=C/C=C(/O)COCF>>[O-]/[NH+]=C/C=C(/O)COCF,+44
O/N=C/C=C(/O)COCF>>O=C(/C=C/NO)COCF,+6
O/N=C/C=C(/O)COCF>>O.O/N=C/C#CCOCF,+140
CCC/C(C#N)=C(/C)F>>C=C.C=C(C#N)C(C)F,+132
CCC/C(C#N)=C(/C)F>>C=C(F)C(=C=N)CCC,+121
CCC/C(C#N)=C(/C)F>>CCC[C@@]1(C#N)C[C@H]1F,+65
CCC/C(C#N)=C(/C)F>>C=CC.CC(F)=C=C=N,+272
CCC/C(C#N)=C(/C)F>>C/C(F)=C1\[C]NC(C)C1,+138
CCC/C(C#N)=C(/C)F>>C[C@@]1(F)CCC[C@@H]1C#N,-58
CC(Br)=C=O.PC1CCO1>>C[C@@](Br)(C=O)P[C@@H]1CCO1,-132
CC(Br)=C=O.PC1CCO1>>C[C@@](Br)(C=O)P[C@H]1CCO1,-136
CC(Br)=C=O.PC1CCO1>>C/C(Br)=C/O.PC1=CCO1,-1
CC(Br)=C=O.PC1CCO1>>C[C@@](Br)(C=O)[C@@]1(P)CCO1,-136
C[C@@H](F)[C@@H]1C(=N)[C@@H]1F>>CC(F)/C=C\F.[C-]#[NH+],+20
C[C@@H](F)[C@@H]1C(=N)[C@@H]1F>>C/C=C1/C(=N)C1F.F,+85
C[C@@H](F)[C@@H]1C(=N)[C@@H]1F>>C=C[C@@H]1C(=N)[C@@H]1F.F,+67
C[C@@H](F)[C@@H]1C(=N)[C@@H]1F>>C=CF.NC1=CC1F,+115
C[C@@H](F)[C@@H]1C(=N)[C@@H]1F>>C[C@@H](F)[C@H](C#N)CF,-174
C=C(C)n1cccc1>>C=C(C)C1C=CC=N1,+55
S=C1CCCC1CS>>C=S.SC1=CCCC1,+134
S=C1CCCC1CS>>S[C@@]12CCC[C@@H]1CS2,+2
S=C1CCCC1CS>>SCC1=C(S)CCC1,+5
S=C1CCCC1CS>>CCCC1CSC1=S,+23